Easiest reactions found, calculated (gas phase, no zero-point energy; reactants and products apart; closed-shell steps only)

# C=C(C=O)COC(O)Cl

| product | barrier (kcal/mol) | reaction energy (kcal/mol) |
|---|---|---|
| C=C(C=O)COC=O.Cl | 21 ± 1 | -4 ± 1 |
| C=C(C)C=O.O=C(O)Cl | 47 ± 1 | -12 ± 1 |
| C=C(C=O)CO.O=CCl | 47 ± 1 | +8 ± 1 |
| C=C(C=O)CCl.O=CO | 50 ± 1 | -8 ± 1 |
| C[C@@]1(C=O)CO[C@@H](Cl)O1 | 61 ± 1 | -11 ± 1 |


# CCC(C)C(=N)C(=S)ONC

| product | barrier (kcal/mol) | reaction energy (kcal/mol) |
|---|---|---|
| C=N.CCC(C)C(=N)C(=O)S | 36 ± 1 | -21 ± 1 |
| CCC(C)C(=N)C(=O)SNC | 41 ± 2 | -36 ± 1 |
| C=N.CCC(C)C(=N)C(O)=S | 54 ± 1 | -21 ± 1 |
| C=NO[C@@H](S)C(=N)[C@H](C)CC | 73 ± 1 | +5 ± 1 |
| CC/C(C)=C(/N)C(=S)ONC | 94 ± 1 | +1 ± 1 |


# CC(F)BN.CSC=S

| product | barrier (kcal/mol) | reaction energy (kcal/mol) |
|---|---|---|
| C=S.CSB(N)C(C)F | 40 ± 1 | -10 ± 1 |
| CC(F)BNC=S.CS | 70 ± 1 | +5 ± 1 |


# O=C(F)CC(=O)c1ccc(F)cc1

| product | barrier (kcal/mol) | reaction energy (kcal/mol) |
|---|---|---|
| O=C(/C=C(\O)F)c1ccc(F)cc1 | 70 ± 1 | +5 ± 1 |
| Fc1ccccc1.O=C=CC(=O)F | 81 ± 1 | +24 ± 1 |
| O=C1C=C(F)OC2CC(F)=CC=C12 | 111 ± 1 | +35 ± 1 |


# N#CC(=O)CC=O

| product | barrier (kcal/mol) | reaction energy (kcal/mol) |
|---|---|---|
| C=C(O)C#N.[C-]#[O+] | 39 ± 1 | +3 ± 1 |
| N#CC(=O)/C=C/O | 58 ± 1 | -1 ± 1 |
| N#CC(=O)/C=C\O | 59 ± 1 | -7 ± 1 |
| C=COC(=O)C#N | 60 ± 1 | +1 ± 1 |
| N#C/C(O)=C/C=O | 62 ± 1 | -7 ± 1 |
| C=C=O.N#CC=O | 63 ± 1 | +25 ± 1 |
| N#C/C(O)=C\C=O | 63 ± 1 | +1 ± 1 |
| C=C=O.N=C=C=O | 77 ± 1 | +61 ± 1 |


# CO[C@@]1(Cl)/C(=C/S)[C@@H]1Cl

| product | barrier (kcal/mol) | reaction energy (kcal/mol) |
|---|---|---|
| CO/C(Cl)=C(\C=S)CCl | 36 ± 1 | -27 ± 1 |
| COC1(Cl)C=C1C=S.Cl | 39 ± 1 | +22 ± 1 |
| COC1=C(C=S)C1Cl.Cl | 49 ± 1 | +18 ± 1 |
| CO[C@@]1(Cl)[C@H](C=S)[C@@H]1Cl | 51 ± 1 | -11 ± 1 |
| C=O.SCC1=C(Cl)C1Cl | 63 ± 1 | +20 ± 1 |